Ring closure (ring of 5), calculated reaction energy and barrier (gas phase, electronic energies; closed-shell steps only)

reaction energy, barrier in kJ/mol
- C=C(OC(=N)C=O)C(=O)F → O=CC1=[NH+]C/C(=C(/[O-])F)O1: 94 ± 9, 172 ± 3
- C=C(C)OC#CCl → CC1=[O+][C-]=C(Cl)C1: 39 ± 2, 175 ± 2
- C#CC(=S)C(=O)CSS → [S-]C1=C=C[O+]=C1CSS: 138 ± 9, 192 ± 9
- [O-][N+]([O-])=CC=[SH+] → [O-]N1C=C[SH+]O1: 252 ± 2, 256 ± 2